[1,3] hydrogen shift, calculated reaction energy (gas phase, electronic energies; closed-shell steps only; machine-learned potential, ±0.03 eV)

(reaction energy; eV)
- C=C(ON)C(N)(S)CO → C=C(ON)C([NH3+])([S-])CO: +0.45
- OC(=S)C1=CC1O → O=C(S)C1=CC1O: -0.06
- CC[C@@H]1CBC[C@H]1N=O → CC[C@@H]1C[BH-]=C[C@H]1[NH+]=O: +1.02
- C=C=C(O)Cl → C=CC(=O)Cl: -1.59
- C=N[C@@H](SNS)[C@H](C)O → C=NC([SH+]N[S-])C(C)O: +1.66
- CN[C@]1(C)[C@H](N=O)O[C@@H]1O → CN[C@]1(C)/C(=N\O)O[C@@H]1O: -0.89